Isomers, calculated energies in kcal/mol (gas phase, no zero-point energy; best shapes found; ±0.6 kcal/mol)

CN[C@@]1(CN)NC=NC[C@H]1C < C=CC/N=C\NC(CN)NC < C=N/C=N\C(CC)(CN)NC
0, 27, 29

CCN(C=S)CCl < S=CCCNCCl < C=NCCC(S)Cl < C=NC(S)CCCl < SC1CCN1CCl < SC1CCCN1Cl < [S-]C1CC[NH+]1CCl
0, 12, 13, 14, 15, 21, 39

C#CC(O)(CC)C(=O)P < C#CC(O)(/C=[PH+]\[O-])CC < C#C[C@@](O)(CC)[C@@H]1OP1 < C=C1O[C@]1(CC)[C@@H]1OP1
0, 1, 7, 9

CO[C@@H]1CCC[C@H]1N=[N+]=[N-] < COC1CCC/C1=N\N=N < C=CC(CCN=[N+]=[N-])OC
0, 9, 17

CC(C)(O)NC=S < CC(C)(O)SC=N < CC(C)(O)/N=C/S
0, 8, 11

COC(O)N(C)C(=O)O < COC(C(=O)O)N(C)O < COC(=C(O)O)N(C)O
0, 52, 76

CO/C=C/N=C=O < COC1C=NC1=O < COC1(C=O)C=N1
0, 23, 40

C[C@@H]1CCO[Si@]1(C)O < C=CC(C)[Si](C)(O)O < C[C@H](CC=O)[Si@@H](C)O < [CH2-][Si@]1(O)[OH+]CC[C@H]1C
0, 2, 40, 69

CNc1coc(P)c1 < CN/C(C#CP)=C/O ≈ CNC(C#CP)C=O < CN[C@@H]1C(=C=P)[C@@H]1O
0, 32, 32, 52

COC(C)O/C=C1\C=CC1 < CO[C@@]1(C)O[C@H]1C1=CCC1 < C=CC=C=COC(C)OC < COC(C)OCC1=CC=C1
0, 1, 3, 37